Easiest reactions found, calculated (gas phase, no zero-point energy; products apart, ions in contact)

Reactions of S=NOC#CC1=C2CC12
  N#[S+].[O-]C#CC1=C2CC12   Ea = 4 ± 3 kJ/mol; ΔE -67 ± 9 kJ/mol  (dissociation)

---

Reactions of C=C(N)C/C=C\N
  CC(=N)CCC=N   Ea = 208 ± 2 kJ/mol; ΔE -19 ± 2 kJ/mol
  C=CC=N.C=CN   Ea = 269 ± 2 kJ/mol; ΔE 105 ± 2 kJ/mol
  CC(=N)C/C=C\N   Ea = 270 ± 2 kJ/mol; ΔE -15 ± 2 kJ/mol  ([1,3] hydrogen shift)
  N[C@@H]1C[C@]2(N)C[C@H]12   Ea = 276 ± 2 kJ/mol; ΔE 87 ± 2 kJ/mol
  C/C(N)=C\CC=N   Ea = 278 ± 2 kJ/mol; ΔE 0 ± 2 kJ/mol
  C=C=N.C=CCN   Ea = 304 ± 2 kJ/mol; ΔE 158 ± 2 kJ/mol

---

Reactions of OCC1=C=NNCS1
  C=N.N#CC(=S)CO   Ea = 54 ± 3 kJ/mol; ΔE -112 ± 2 kJ/mol  (retro-[4+2] cycloaddition)
  C1=NNCSC12CO2   Ea = 119 ± 3 kJ/mol; ΔE -82 ± 2 kJ/mol
  C=S.N=NC#CCO   Ea = 191 ± 2 kJ/mol; ΔE 172 ± 2 kJ/mol  (retro-[4+2] cycloaddition)

---

Reactions of C=CC(N(C)C)N(N)C=O
  CN(C)/C=C/CO/C=N/N   Ea = 154 ± 3 kJ/mol; ΔE 59 ± 3 kJ/mol  ([3,3] sigmatropic shift)
  C=[C-]C(N(N)C=O)[NH+](C)C   Ea = 289 ± 3 kJ/mol; ΔE 253 ± 3 kJ/mol  ([1,3] hydrogen shift)
  C=C[C-](N(C)C)N([NH3+])C=O   Ea = 303 ± 3 kJ/mol; ΔE 262 ± 3 kJ/mol  ([1,3] hydrogen shift)

---

Reactions of C[C@@]12CP(Cl)[C@]1(Br)C2=O
  CC1=C(C(=O)Br)P(Cl)C1   Ea = 105 ± 3 kJ/mol; ΔE -126 ± 3 kJ/mol
  CC1=C(Br)P(Cl)C1.[C-]#[O+]   Ea = 111 ± 3 kJ/mol; ΔE -76 ± 3 kJ/mol  (retro-[2+1] cycloaddition)
  C[C@@]12C=P[C@]1(Br)C2=O.Cl   Ea = 257 ± 3 kJ/mol; ΔE 177 ± 3 kJ/mol  (loss of hydrogen chloride)

---

Reactions of COSC#CCl
  C=O.S=C=CCl   Ea = 146 ± 2 kJ/mol; ΔE -57 ± 2 kJ/mol  (loss of formaldehyde)
  COC(Cl)=C=S   Ea = 217 ± 2 kJ/mol; ΔE -88 ± 2 kJ/mol  ([1,3] shift of a group)